Calculated reaction energies (electronic energies, gas phase; reactants and products apart; closed-shell steps only; machine-learned potential, ±0.02 eV)

{"reactant": "CNC(C)CS.O/N=C(\\F)Cl", "reactions_ev": [{"product": "CN[C@@H](C)CS[C@](F)(Cl)NO", "reaction_energy": -0.54, "type": "addition"}]}

{"reactant": "C/N=C1/C(C)N1C", "reactions_ev": [{"product": "C/C=N\\C.[C-]#[N+]C", "reaction_energy": 0.13, "type": "retro-[2+1] cycloaddition"}, {"product": "C=C/C(=N/C)NC", "reaction_energy": -0.89}]}

{"reactant": "[SiH3]C1COCN/C1=C/Cl", "reactions_ev": [{"product": "[SiH2-]C1COC[NH+]=C1CCl", "reaction_energy": 1.14, "type": "[1,4] hydrogen shift"}, {"product": "[SiH3]C1COCN=C1CCl", "reaction_energy": -0.33, "type": "[1,3] hydrogen shift"}, {"product": "C=N/C(=C/Cl)C([SiH3])CO", "reaction_energy": 0.41}, {"product": "C=C([SiH3])/C(=C\\Cl)NCO", "reaction_energy": 0.36}]}

{"reactant": "COC1=C(Cl)CS1", "reactions_ev": [{"product": "C=C(Cl)C(=S)OC", "reaction_energy": -0.54, "type": "ring opening"}]}

{"reactant": "C/C=C/C(N)=C/C(C)N", "reactions_ev": [{"product": "C/C=C/C(=N)CC(C)N", "reaction_energy": 0.04, "type": "[1,3] hydrogen shift"}]}

{"reactant": "C=CC(C)(N)Cl.CN(N)C(O)=S", "reactions_ev": [{"product": "CN(N)C(=O)SCCC(C)(N)Cl", "reaction_energy": -1.2, "type": "addition"}]}

{"reactant": "COC(C)(F)C(=N)N", "reactions_ev": [{"product": "COC(C)(F)C#N.N", "reaction_energy": 0.63, "type": "loss of ammonia"}, {"product": "CNC(=[NH2+])C(C)([O-])F", "reaction_energy": 0.33, "type": "[1,4] shift of a group"}, {"product": "C=C(F)C(=N)N.CO", "reaction_energy": 1.13, "type": "loss of methanol"}, {"product": "CC(=O)C(=N)N.CF", "reaction_energy": 0.39, "type": "loss of fluoromethane"}, {"product": "CNC(=N)C(C)(O)F", "reaction_energy": -0.3}]}

{"reactant": "N=C1CSC1F", "reactions_ev": [{"product": "F/C=C1/CSN1", "reaction_energy": 1.01, "type": "[1,3] shift of a group"}, {"product": "C=C=N.FC=S", "reaction_energy": 1.25, "type": "retro-[2+2] cycloaddition"}, {"product": "F[C@@]12CS[C@@H]1N2", "reaction_energy": 0.76}, {"product": "N=C(C=S)CF", "reaction_energy": 0.0}, {"product": "NC12C[S+]1[C-]2F", "reaction_energy": 2.31}, {"product": "NC1=CSC1F", "reaction_energy": 0.26, "type": "[1,3] hydrogen shift"}, {"product": "C=C(N)C(F)=S", "reaction_energy": -0.35}, {"product": "CSC(F)C#N", "reaction_energy": -0.37}]}